Computed reactions and their energies (gas phase, electronic energies; reactants and products apart; closed-shell steps only; ±3 kJ/mol)

reactant: CN=C=[C:2]=[CH:3]P.NC1=NCS[C:1]1
product: CN=C=[C:2]1[C@@:1]2(SCN=C2N)[C@H:3]1P
bonds: formed C1-C2, C1-C3
reaction energy: -241 kJ/mol

reactant: CCC1=C([NH:1]C)[NH:2]CC1
product: CCC1=C([N-:1]C)[NH2+:2]CC1
bonds: broken N1-H3; formed N2-H3
reaction energy: 152 kJ/mol

reactant: C[NH:3]C1=C([CH2:2][CH3:1])CCN1
product: C/[N:3]=C1\NCCC1=[CH2:2].[CH4:1]
bonds: broken C1-C2, N3-H4; formed C1-H4
reaction energy: 29 kJ/mol

reactant: CCC1=C(NC)N[CH2:1][CH2:2]1
product: CCC([C-](NC)[NH+]=[CH2:1])=[CH2:2]
bonds: broken C1-C2
reaction energy: 181 kJ/mol

reactant: CC[C:1]1=C(NC)[NH:2]CC1
product: CC[CH:1]1CC[N:2]=C1NC
bonds: broken N2-H3; formed C1-H3
reaction energy: -62 kJ/mol

reactant: C/[CH:4]=[C:3](/S)CC(=S)[CH:2](S)C=[CH2:1]
product: C[CH2:4][C:3]1(S)CC(=S)[C:2](S)=C[CH2:1]1
bonds: broken C2-H5; formed C1-C3, C4-H5
reaction energy: -120 kJ/mol

reactant: C/[N:1]=[C:2](\F)CCl.O=[C:3]=C[CH:4]1NN1
product: C[N:1]([CH:2](F)CCl)[C:3](=O)C=[C:4]1NN1
bonds: broken C4-H5; formed N1-C3, C2-H5
reaction energy: -100 kJ/mol

reactant: CC(N=[O:3])=[C:2]=N.CSS[CH:1](C)Cl
product: CSS[C:1](C)(Cl)[C:2](=N)/C(C)=N/[OH:3]
bonds: broken C1-H4; formed C1-C2, H4-O3
reaction energy: -175 kJ/mol

reactant: CC(N=O)=[C:2]=[NH:3].CSS[CH:1](C)Cl
product: CSS[C:1](C)(Cl)/[C:2](=C(\C)N=O)[NH2:3]
bonds: broken C1-H4; formed C1-C2, H4-N3
reaction energy: -128 kJ/mol

reactant: [N-]=[N+]=[CH:1][CH2:2][N+:3](=O)[O-:4]
product: O=[N:3][OH:4].[N-]=[N+]=[C:1]=[CH2:2]
bonds: broken C1-H5, C2-N3; formed O4-H5
reaction energy: 129 kJ/mol

reactant: [N-]=[N+]=C[CH2:1][N+:2]([O-])=[O:3]
product: [N-]=[N+]=C[CH2:1][O:3][N:2]=O
bonds: broken C1-N2; formed C1-O3
reaction energy: 8 kJ/mol

reactant: [N-]=[N+]=C[CH2:1][N+](=O)[O-:2]
product: N#[N+]/C=[CH:1]/N([O-])[OH:2]
bonds: broken C1-H3; formed O2-H3
reaction energy: 32 kJ/mol

reactant: [N-]=[N+]=C[CH2:1][N+](=O)[O-:2]
product: N#[N+]/C=[CH:1]\N([O-])[OH:2]
bonds: broken C1-H3; formed O2-H3
reaction energy: 32 kJ/mol